Calculated barriers (gas phase, no zero-point energy; closed-shell steps only; ±2 kJ/mol)

{
  "reactant": "C#CN1C=CCC1",
  "reactions_kj_mol": [
    {
      "product": "C#C[N+]1=CCC[CH-]1",
      "barrier": 274,
      "type": "hydrogen shift"
    },
    {
      "product": "C#C.C1=CCN=C1",
      "barrier": 279,
      "type": "loss of acetylene"
    },
    {
      "product": "C=[C-][N+]1=CC=CC1",
      "barrier": 281,
      "type": "[1,5] hydrogen shift"
    },
    {
      "product": "C=C=N/C=C\\C=C",
      "barrier": 319
    }
  ]
}